Calculated barriers (gas phase, no zero-point energy; closed-shell steps only)

# c1csc([C@@H]2CC[C@H]([C@H]3CO3)CC2)c1
- O=CC[C@@H]1CC[C@H](c2cccs2)CC1: Ea = 65.4 ± 2.2 kcal/mol
- CC(=O)[C@@H]1CC[C@H](c2cccs2)CC1: Ea = 67.4 ± 2.2 kcal/mol
- S=CC=C=C[C@@H]1CC[C@H]([C@H]2CO2)CC1: Ea = 108.8 ± 1.0 kcal/mol

---

# CC[C@@H]1CC[C@@H]([C@H]2CO2)CC1
- CC[C@@H]1CC[C@@H](CC=O)CC1: Ea = 62.1 ± 2.0 kcal/mol
- CCC1CCC(=CCO)CC1: Ea = 69.0 ± 0.4 kcal/mol

---

# OCC1CCCCC1
- C=C1CCCCC1.O: Ea = 72.7 ± 0.3 kcal/mol
- C1CCCCC1.C=O: Ea = 92.3 ± 0.3 kcal/mol
- CCCCC/C=C/O: Ea = 97.4 ± 2.0 kcal/mol
- OC1CCCCCC1: Ea = 105.4 ± 0.3 kcal/mol
- CCC1CCCOC1: Ea = 115.8 ± 2.0 kcal/mol

---

# CC[C@@H]1CC[C@@H](Cl)CC1
- CCC1CC=CCC1.Cl: Ea = 58.2 ± 0.6 kcal/mol

---

# C=C(C)[C@@H]1CC[C@@H](Br)CC1
- Br.C=C(C)C1CC=CCC1: Ea = 54.1 ± 0.7 kcal/mol
- C=CC(Br)CCC=C(C)C: Ea = 63.8 ± 0.7 kcal/mol
- Br.C=C(C)[C@H]1CC[C@@H]2C[C@@H]21: Ea = 78.6 ± 0.7 kcal/mol

---

# CC[C@@H]1CC[C@H](COC)CC1
- C=O.CC[C@@H]1CC[C@H](C)CC1: Ea = 92.7 ± 2.0 kcal/mol

---

# OCC[C@@H]1CC[C@H](C(F)F)CC1
- C=C[C@@H]1CC[C@H](C(F)F)CC1.O: Ea = 70.8 ± 0.8 kcal/mol

---

# CS[C@@H]1CC[C@H](S(C)(=O)=O)CC1
- C=S(=O)(O)C1CCC(SC)CC1: Ea = 62.4 ± 0.8 kcal/mol
- CSC1CCC(=S(C)(=O)O)CC1: Ea = 74.9 ± 0.8 kcal/mol
- CS.CS(=O)(=O)C1CC=CCC1: Ea = 75.3 ± 0.9 kcal/mol
- C=CC(CCC=S(C)(=O)O)SC: Ea = 100.0 ± 0.9 kcal/mol

---

# CO[C@@H]1CC[C@H](CC#N)CC1
- C=C=N.COC1CC=CCC1: Ea = 77.6 ± 0.8 kcal/mol
- CO[C@@H]1CC[C@H]([C@H]2C=N2)CC1: Ea = 95.8 ± 2.2 kcal/mol

---

# CC(C)[C@@H]1CC[C@@H](CC#N)CC1
- CCC(CC/C=C\C#N)C(C)C: Ea = 110.1 ± 0.9 kcal/mol

---

# N#C[C@@H]1CC[C@@H]([C@H]2CO2)CC1
- CC(=O)[C@@H]1CC[C@@H](C#N)CC1: Ea = 62.7 ± 2.1 kcal/mol
- N#CC1CCC(=CCO)CC1: Ea = 64.1 ± 0.8 kcal/mol
- N#C[C@@H]1CC[C@@H](CC=O)CC1: Ea = 65.5 ± 2.1 kcal/mol

---

# CS[C@@H]1CC[C@@H](Cl)CC1
- CSC1CC=CCC1.Cl: Ea = 57.8 ± 0.6 kcal/mol
- CS.ClC1CC=CCC1: Ea = 70.0 ± 0.7 kcal/mol